[R]C#C with hydrogen fluoride (addition): calculated barriers for 8 substituents R (gas phase, no zero-point energy; relative to separate molecules; lowest routes found; machine-learned potential)

R = acetoxy: C#COC(C)=O.F → CC(=O)O/C=C/F

| R | barrier (kJ/mol) | reaction energy (kJ/mol) |
|---|---|---|
| acetoxy | 199 ± 2 | -141 ± 2 |
| methoxycarbonyl | 213 ± 2 | -132 ± 2 |
| H | 214 ± 1 | -112 ± 1 |
| oxiranyl | 216 ± 2 | -112 ± 2 |
| 4-aminophenyl | 217 ± 3 | -96 ± 3 |
| ethyl | 219 ± 1 | -97 ± 2 |
| fluoro | 223 ± 1 | -151 ± 1 |
| 4-pyridyl | 227 ± 3 | -102 ± 3 |